Loss of water: 21 computed examples (gas phase, no zero-point energy; products apart; closed-shell steps only; from a machine-learned potential)

(barrier, reaction energy; eV)
- CCN(O)PO → CC/N=P/O.O: 2.18 ± 0.02, -1.47 ± 0.02
- C[C@H]1C[C@@H](N)[C@H](O)S1 → CC1CC(N)=CS1.O: 2.98 ± 0.02, +0.38 ± 0.02
- C[C@](O)(ON)[C@H](Cl)PCO → C=P[C@@H](Cl)[C@@](C)(O)ON.O: 2.27 ± 0.03, +0.34 ± 0.03
- CCCC(N)(Cl)[SiH2]C(O)O → CCCC(N)(Cl)[SiH2]C=O.O: 2.14 ± 0.03, +0.62 ± 0.03
- OB[C@H]1NC[C@@](O)(S)O1 → O.OBC1NCC(=S)O1: 1.85 ± 0.03, +0.27 ± 0.03
- CCOCOC(O)S → CCOCOC=S.O: 1.63 ± 0.02, +0.16 ± 0.02
- C/C(F)=C(/O)P → CC(F)=C=P.O: 2.63 ± 0.02, +1.08 ± 0.02
- N[C@H](CO)[C@H]1CCSCO1 → C=C(N)C1CCSCO1.O: 3.27 ± 0.03, +0.31 ± 0.03
- CS/C(O)=N/C(C)CO → CSC(=O)N=C(C)C.O: 2.74 ± 0.03, -0.32 ± 0.03
- CN/N=C(\CO)C(=O)O → C=C(/N=N/C)C(=O)O.O: 1.65 ± 0.03, +0.71 ± 0.03
- N[C@H]1CC[C@H](O)C1 → NC1C=CCC1.O: 2.94 ± 0.02, +0.50 ± 0.02
- C/C(O)=C(\Cl)C(=N)O → CC(=O)C(Cl)=C=N.O: 1.88 ± 0.02, +1.34 ± 0.02
- C[C@H]1CCC[C@@H]1O → CC1C=CCC1.O: 3.12 ± 0.01, +0.50 ± 0.01
- C[C@H]1N[C@](C)(O)C[C@@H](N)O1 → CC1=N[C@H](C)O[C@H](N)C1.O: 2.16 ± 0.03, +0.38 ± 0.03
- C=CC(CNC)N(C)O → C=CC(CNC)N=C.O: 2.62 ± 0.03, -0.90 ± 0.03
- CCN(C)C(C)(O)CN → CCN(C)/C(C)=C/N.O: 2.18 ± 0.03, +0.58 ± 0.03
- CC(Br)/C(O)=C\Br → CC(Br)=C=CBr.O: 3.60 ± 0.02, +1.29 ± 0.02
- CC1=CN(O)CC1C → CC1=CN=CC1C.O: 2.05 ± 0.09, -1.15 ± 0.02
- C=C=NC(=N)OC(N)O → C=C=NC(=N)OC=N.O: 2.70 ± 0.03, +0.84 ± 0.03
- CCOC(=O)N(O)CBr → CCOC(=O)/N=C\Br.O: 3.05 ± 0.03, -0.81 ± 0.03
- C=C(C)C(O)(Br)CCl → C=C(C)/C(Br)=C\Cl.O: 3.41 ± 0.02, +0.79 ± 0.02